Isomers, calculated energies in eV (electronic energies, gas phase; best shapes found)

| isomer | energy |
|---|---|
| CC1=NSCC1O | 0.00 |
| CS/N=C(/C)C=O | 0.55 ± 0.02 |
| C=C1NSCC1O | 0.63 ± 0.02 |
| C/C=N/SCC=O | 0.64 ± 0.02 |
| C[C@@]12NSC[C@@H]1O2 | 0.94 ± 0.02 |
| C/C(O)=C(/C)N=S | 1.03 ± 0.09 |
| C/C(=C/CO)N=S | 1.55 ± 0.09 |
| C=S=N/C(C)=C\O | 1.84 ± 0.02 |

| isomer | energy |
|---|---|
| C/C=C1/OCOC1=N | 0.00 |
| C=CC1=NCOCO1 | 0.15 ± 0.02 |
| C=C[C@@]12N[C@@H]1OCO2 | 1.34 ± 0.02 |
| C=CC1=NC1OCO | 1.69 ± 0.02 |
| C=CC1(OCO)C=N1 | 1.91 ± 0.02 |
| C1=C2NC(C1)OCO2 | 2.11 ± 0.02 |

| isomer | energy |
|---|---|
| C=NC(C)C(=C=N)CN | 0.00 |
| CC1C(=C=N)CNN1C | 0.46 ± 0.03 |
| C[C@@H]1N(C)NC[C@]12C=N2 | 1.13 ± 0.03 |
| C=CC(=C=N)CNNC | 1.14 ± 0.03 |
| C=CN(C)NCC=C=N | 1.18 ± 0.03 |
| C=[N+]1NC/C(=C\[NH-])C1C | 2.04 ± 0.03 |
| C[C@@H]1N(C)N2C[C@]12[C]N | 2.49 ± 0.03 |
| CC1C([C-]=N)=CN[NH+]1C | 3.35 ± 0.03 |

| isomer | energy |
|---|---|
| C/C(O)=C1\CPC(C)(C)O1 | 0.00 |
| CC(C)=PCC(=O)C(C)O | 0.06 ± 0.03 |
| CC(C)=PC/C(O)=C(\C)O | 0.52 ± 0.03 |

| isomer | energy |
|---|---|
| C[SiH]1N=CCO1 | 0.00 |
| C[SiH2]/N=C\C=O | 1.92 ± 0.02 |
| C1=COC[SiH2]N1 | 1.98 ± 0.02 |
| C1=N[SiH2]COC1 | 2.17 ± 0.02 |
| N#CCOC[SiH3] | 2.90 ± 0.02 |
| C1=N[SiH-]C[OH+]C1 | 5.19 ± 0.02 |

| isomer | energy |
|---|---|
| CPC(=O)SC(C)(Br)CN | 0.00 |
| CPC(=S)OC(C)(Br)CN | 0.51 ± 0.03 |
| C/P=C(/O)SC(C)(Br)CN | 0.66 ± 0.03 |